Lowest calculated barriers found (gas phase, electronic energies; products apart; closed-shell steps only; from a machine-learned potential)

product, reaction energy, barrier (kcal/mol)

CC#CCC(=O)/C=C/C1CCC1
C=C=CC.O=C=C=CC1CCC1	45 ± 1	80 ± 1
C=C(/C=C/C(=O)CC#CC)CC	-8 ± 1	81 ± 2

---

O=C(/C=C/Cl)COC(F)(F)F
FC(F)(F)OCC1=CC(Cl)O1	26 ± 1	50 ± 1
OC(/C=C/Cl)=C/OC(F)(F)F	10 ± 1	65 ± 1
OC(=C=CCl)COC(F)(F)F	26 ± 1	71 ± 1
C#CC(=O)COC(F)(F)F.Cl	35 ± 1	82 ± 1

---

C/C=C/C(=O)CO
C/C=C/C1(O)CO1	23 ± 1	54 ± 1
CC1CC(=O)CO1	-6 ± 1	63 ± 1
C=O.CCC=C=O	29 ± 1	64 ± 1
C/C=C/C(O)=C\O	13 ± 1	70 ± 1
CC=C=C(O)CO	29 ± 1	75 ± 1
C=C/C=C(/O)CO	13 ± 1	89 ± 1
C/C=C/C=O.C=O	25 ± 1	107 ± 1

---

CC(=O)C/C=C\C(=O)CS
CC(=O)/C=C\C=C(/O)CS	4 ± 1	29 ± 1
C=C/C=C(/CS)OC(C)=O	1 ± 1	42 ± 1
C/C(O)=C/C=C\C(=O)CS	5 ± 1	63 ± 1
C[C@@H]1C=C[C@@H]2O[C@]2(CS)O1	21 ± 1	69 ± 1
C=C(O)C/C=C\C(=O)CS	13 ± 1	70 ± 1
CC(=O)CC=C=C(O)CS	25 ± 1	80 ± 1
CC(=O)/C=C\[C@@H]1O[C@H]1CS	23 ± 1	80 ± 2